Loss of hydrogen bromide, calculated reaction energy and barrier (gas phase, no zero-point energy; products apart; machine-learned potential, ±0.5 kcal/mol)

(reaction energy, barrier; kcal/mol)
BrC1CSCN1>>Br.C1=NCCS1  +10.6  49.0
C[C@@H]1C[C@@]1(C)[C@H](O)Br>>Br.C[C@@H]1C[C@@]1(C)C=O  +9.6  22.2
C[C@@H]1COS[C@H]1Br>>Br.CC1=CSOC1  +18.6  37.7
N#CC1(Br)ONC(=O)S1>>Br.N#Cc1onc([O-])[s+]1  +21.1  34.4
C=C1CCC1(O)Br>>Br.C=C1CCC1=O  +7.3  27.1
BrC1CSCN1>>Br.C1=CSCN1  +22.1  27.9